Calculated relative energies of isomers, kJ/mol (gas phase, no zero-point energy; best shapes found; machine-learned potential, ±3 kJ/mol)

| isomer | energy |
|---|---|
| CC[C@H]1[C@H](C)NC[C@@H]1Cl | 0 |
| C/C=N/CC(Cl)CCC | 38 |
| C=C[C@H](CC)[C@@H](Cl)CN | 62 |
| C=N[C@@H](C)[C@H](CC)CCl | 62 |
| CC[C@@H]1[C-](Cl)C[NH2+][C@H]1C | 275 |